Addition: 15 computed examples (gas phase, electronic energies; relative to separate molecules; closed-shell steps only; from a machine-learned potential)

barrier, reaction energy in kcal/mol
- CC1NCN1P.OCC1=CNC1 → CC1NCN1PC1(CO)CNC1: 30.2 ± 0.8, -32.3 ± 0.8
- COCc1cccs1.O=CO → COCC1=CCC(OC=O)S1: 42.4 ± 0.8, 4.7 ± 0.8
- COCc1ccc(OC)cc1.O=[O+][O-] → COCc1ccc(OC)cc1OOO: 33.8 ± 2.1, -47.8 ± 0.6
- C=P(C)(C)C.COCS → COC(S)P(C)(C)(C)C: 26.5 ± 0.6, -0.7 ± 0.6
- CO.COCC=O → COCC(O)OC: 29.3 ± 0.3, -17.1 ± 0.3
- C1=CCC=C1.CCOC → CCOCC1C=CCC1: 53.5 ± 2.0, -21.3 ± 0.4
- CN.COC[N+](=O)[O-] → CNON(O)COC: 50.7 ± 2.1, 32.7 ± 0.6
- C=COC.COCC(C)C → COC[C@H](C)C[C@H](C)OC: 94.6 ± 0.4, -21.2 ± 0.4
- B.COCCc1ccccc1 → B[C@@H]1C=C[C@@H](CCOC)C=C1: 36.6 ± 0.8, 3.2 ± 0.8
- COCC#N.CS → COC[C]NSC: 62.1 ± 0.5, 36.9 ± 0.5
- COCc1ccccc1.c1ccoc1 → COCc1cccc(C2C=CCO2)c1: 57.7 ± 0.6, -4.3 ± 0.6
- C1=CCC=C1.COCCCl → ClCCOCC1C=CCC1: 56.5 ± 2.1, -20.7 ± 0.7
- Br.COCc1ccc(F)cc1 → COCC1=CC=C(F)CC1Br: 40.2 ± 0.8, 9.4 ± 0.8
- COCc1ccc(C)cc1.O=[O+][O-] → COC(OOO)c1ccc(C)cc1: 13.3 ± 2.1, -52.2 ± 0.5
- C=CCCOC.[SiH4] → COCCC(C)[SiH3]: 53.5 ± 0.5, -29.5 ± 0.5